Computed reactions, easiest found (electronic energies, gas phase; products apart, ions in contact; closed-shell steps only; from a machine-learned potential)

reaction, barrier, reaction energy (kcal/mol)
CCCBNC>>BNC.C=CC,51 ± 1,+31 ± 1
CCCBNC>>B=NC.CCC,79 ± 1,+29 ± 1
CCCBNC>>C.CCCB=N,91 ± 1,+12 ± 1
CCCBNC>>B=NC.C.C=C,100 ± 1,+52 ± 1
CCCBNC>>C=NBCCC.[H][H],117 ± 1,+43 ± 1
CN1SC1=S>>CN=C1SS1,18 ± 2,-15 ± 1
CN1SC1=S>>C=NC(=S)S,42 ± 2,-19 ± 1
[BH3-][O+]=S(C)(=O)CN=C=N>>BOS(C)=O.C=NC=N,18 ± 1,-17 ± 1
N[C@@H]1C(Cl)=C2C[C@H]1CO2>>N[C@H]1[C@H]2CC(=O)[C@]1(Cl)C2,21 ± 2,-68 ± 1
N[C@@H]1C(Cl)=C2C[C@H]1CO2>>N/C=C(/Cl)[C@]12C[C@H]1CO2,44 ± 1,-27 ± 1
CCC(CC)NN>>CCC(CC)=[NH+][NH-].[H][H],66 ± 1,+42 ± 1
CCC(CC)NN>>CCC(=N)CC.N,76 ± 1,-17 ± 1
CCC(CC)NN>>C/C=C/CC.NN,77 ± 1,+19 ± 1
O=C=CC#CC=O>>O=C=C=C=C=CO,56 ± 1,+16 ± 1
O=C=CC#CC=O>>O=C=C=C=CC=O,59 ± 1,+1 ± 1
O=C=CC#CC=O>>O=C=C=C1C=C1O,62 ± 1,+29 ± 1
O=C(F)C=C1C=CC(=[N+]([O-])[O-])C=C1>>F.O=C=C=C1C=CC(=[N+]([O-])[O-])C=C1,39 ± 1,+21 ± 1
CC1(C)O[C@@H]2C[C@]2(C)C1=O>>C=C(C)C(=O)[C@@]1(C)C[C@H]1O,68 ± 1,+12 ± 1
CC1(C)O[C@@H]2C[C@]2(C)C1=O>>C=C1C(=O)C(C)(C)OC1C,70 ± 2,-9 ± 1
CC1(C)O[C@@H]2C[C@]2(C)C1=O>>CC(C)(O)C(=O)C1(C)C=C1,77 ± 1,+34 ± 1
CC1(C)O[C@@H]2C[C@]2(C)C1=O>>C=C1CCOC(C)(C)C1=O,78 ± 2,-5 ± 1